Computed reactions and their energies (gas phase, electronic energies; reactants and products apart; from a machine-learned potential, ±0.7 kcal/mol)

# C=C=NC(=O)OC1N=C1N

| product | reaction energy (kcal/mol) |
|---|---|
| C=C=NC(=O)O.N=C1C=N1 | 32 |
| C=C=NC(=O)OC1(N)C=N1 | 11 |
| C#CN=C=O.NC1=NC1O | 31 |
| C=C=NC(=O)OC1NC1=N | 13 |
| C#CNC(=O)OC1N=C1N | 6 |


# C#CCCC=N.C1=CCC=C1

| product | reaction energy (kcal/mol) |
|---|---|
| N=CCCC1=C[C@H]2C=C[C@@H]1C2 | -32 |
| N=CCC=C=CC1C=CCC1 | -19 |
| N=CCCC#CC1C=CCC1 | -21 |


# C=C(CO)OC1=CC(Cl)NS1

| product | reaction energy (kcal/mol) |
|---|---|
| C=C(CO)Oc1ccns1.Cl | -10 |
| C#CCO.O=C1CC(Cl)NS1 | 14 |
| C=C1CO[C@]2(C[C@@H](Cl)NS2)O1 | -18 |
| C=C=CO.O=C1CC(Cl)NS1 | 11 |
| C=C(CO)OC(=S)CC(=N)Cl | -15 |
| C=C(CO)OC(=S)/C=C(\N)Cl | -20 |
| C=C1CO[C@H]2[C@@H](Cl)NS[C@@H]2O1 | -2 |


# N#CCC(=N)CBr

| product | reaction energy (kcal/mol) |
|---|---|
| C=C=N.N#CCBr | 36 |
| N#CC/C(N)=C\Br | 3 |
| C=C=N.N=C=CBr | 62 |
| N=C1CC(CBr)=N1 | 21 |
| CC#N.N#CCBr | 8 |
| CBr.N#CCC#N | 12 |